Easiest reactions found, calculated (gas phase, no zero-point energy; closed-shell steps only; from a machine-learned potential)

Reactant: CC#C[C@H]1[C@@H]2[C@H]1[C@H]2[C@@H]1CO1
Product: CC#C[C@@H]1[C@@H]2[C@@H](CC=O)[C@H]12
Barrier: 58.3 ± 2.0 kcal/mol
Reaction energy: -21.9 ± 0.4 kcal/mol

Reactant: CC#C[C@H]1[C@@H]2[C@H]1[C@H]2[C@@H]1CO1
Product: C=C=C=C[C@H]1C[C@@H]1[C@@H]1CO1
Barrier: 65.6 ± 0.4 kcal/mol
Reaction energy: -9.9 ± 0.4 kcal/mol